Computed reactions and their energies (electronic energies, gas phase; ±0.04 eV)

reaction, reaction energy (eV)
N#Cc1ccc(/C=C/C=C\CF)cc1 >> N#Cc1ccc(C/C=C\C=C/F)cc1  0.09